Computed reactions, easiest found (gas phase, electronic energies; relative to separate molecules; products apart, ions in contact; closed-shell steps only; from a machine-learned potential)

From C1CN2CNC(O1)S2

| product | reaction energy (kcal/mol) | barrier (kcal/mol) | kind |
|---|---|---|---|
| SN1CCOC=NC1 | 6.0 ± 0.6 | 44.4 ± 0.6 |  |
| OCCN1CN=CS1 | -1.9 ± 0.6 | 48.5 ± 0.6 |  |
| SC1NC=NCCO1 | -6.1 ± 0.6 | 58.0 ± 2.1 |  |
| C=NC1OCCNS1 | 10.5 ± 0.6 | 108.0 ± 0.6 |  |

From CC1(N)CNCC1=O

| product | reaction energy (kcal/mol) | barrier (kcal/mol) | kind |
|---|---|---|---|
| C=C1CNCC1=O.N | 18.0 ± 0.6 | 68.5 ± 0.6 | loss of ammonia |
| C=C(N)CNCC=O | 19.7 ± 0.6 | 76.4 ± 0.6 |  |
| C=C(O)C(C)(N)C=N | 14.8 ± 0.6 | 89.0 ± 2.1 |  |

From C=C1N2NC12N.CC/C=C/CN1NO1

| product | reaction energy (kcal/mol) | barrier (kcal/mol) | kind |
|---|---|---|---|
| CC/C=C/C[N+]1=NO1.CC1=C(N)N[N-]1 | -5.7 ± 2.2 | 52.4 ± 1.0 |  |